Computed barriers and reaction energies (gas phase, electronic energies; from a machine-learned potential, ±2 kJ/mol)

O=[C:1]1CN=[C:3]1[CH:2]=O → O=[C:1](C[N+]#[C-:3])[CH:2]=O (rearrangement): broken C1–C3, C2–C3; formed C1–C2; ΔE = -10 kJ/mol   barrier 210 kJ/mol

O=[CH:3]C1=[N:4]C[C:1]1=[O:2] → O=[C:3]=C1[C:1]2([OH:2])C[N:4]12 (rearrangement): broken C3–H5; formed C1–N4, O2–H5; ΔE = 203 kJ/mol   barrier 310 kJ/mol

O=[C:1]1CN=[C:3]1[CH:2]=O → O=[CH:1]CN=[C:3]=[C:2]=O (rearrangement): broken C1–C3, C2–H4; formed C1–H4; ΔE = 97 kJ/mol   barrier 362 kJ/mol